Computed reactions and their energies (gas phase, no zero-point energy; products apart; closed-shell steps only; ±0.6 kcal/mol)

Start: CN[C@H]1N[C@H](O)C1(C)C

| product | reaction energy (kcal/mol) |
|---|---|
| CNC(N)C(C)(C)C=O | -10.4 |
| CNC(NC=O)C(C)C | -23.7 |


Start: C=C(C)C(=O)OC(=O)F

| product | reaction energy (kcal/mol) |
|---|---|
| C=C1CC(O)(F)OC1=O | -6.1 |
| CC1(CC(=O)F)OC1=O | 15.8 |
| C=C1COC(F)OC1=O | 10.8 |


Start: C/N=C1\CC[C@H]2P[C@@H]12

| product | reaction energy (kcal/mol) |
|---|---|
| CN[C@]12CC[C@@H]3[C@H]1P32 | 4.9 |
| C/N=C1\CCC=C1P | -1.8 |
| C/N=C1\CC=CC1P | 3.6 |
| C=NC1=CC(P)CC1 | 5.8 |
| CNC1=C2PC2CC1 | 26.3 |
| C/N=C1/C=CPCC1 | -3.3 |


Start: C=C1C=C(C(C)O)NC1

| product | reaction energy (kcal/mol) |
|---|---|
| Cc1c[nH]c(C(C)O)c1 | -20.7 |
| CC1=C[C@]2(NC1)O[C@@H]2C | 10.6 |
| CC1=CC(C(C)O)=NC1 | -11.6 |
| C.C=C1C=C(C=O)NC1 | 9.8 |